Computed activation energies (gas phase, no zero-point energy; closed-shell steps only; machine-learned potential, ±2 kJ/mol)

NC[C@@]1(O)C[C@@H:1](/N=C2/B[NH:2]2)[S:3]1 → NCC(O)(C/[CH:1]=N\C1=[N:2]B1)[SH:3] (rearrangement): broken C1–S3, N2–H4; formed S3–H4; barrier 120 kJ/mol

NC[C@@:1]1([OH:2])C[C@@H](/N=C2/BN2)[S:3]1 → NC[C:1](CC(/N=C1/BN1)[SH:3])=[O:2] (rearrangement): broken C1–S3, O2–H4; formed S3–H4; barrier 151 kJ/mol

NC[C@@:1]1(O)[CH2:2][C@@H:3](/N=C2/BN2)[S:4]1 → B1N/C1=N\[CH:3]=[S:4].NC[C:1](O)=[CH2:2] (retro-[2+2] cycloaddition): broken C1–S4, C2–C3; barrier 155 kJ/mol

NC[C@@:1]1(O)[CH2:2][C@@H:3](/N=C2/BN2)[S:4]1 → B1N/C1=N\[CH:3]=[CH2:2].NC[C:1](O)=[S:4] (retro-[2+2] cycloaddition): broken C1–C2, C3–S4; barrier 177 kJ/mol

NC[C@:1]1([OH:2])S[C@H](/N=C2/BN2)[CH2:3]1 → NC[C:1](SC(/N=C1/BN1)[CH3:3])=[O:2] (rearrangement): broken C1–C3, O2–H4; formed C3–H4; barrier 348 kJ/mol

* * *

BN=C=[C:1]([CH3:2])[O:3]C=[O:4] → BN=C=[C:1]=[CH2:2].C(=[O:3])[OH:4] (loss of formic acid): broken C1–O3, C2–H5; formed O4–H5; barrier 259 kJ/mol

B[N:1]=C=[C:2](C)[O:3][CH:4]=O → B[NH:1]C#[C:2]C.O=[C:4]=[O:3] (loss of carbon dioxide): broken C2–O3, C4–H5; formed N1–H5; barrier 262 kJ/mol

BN=[C:1]=C(O[CH:3]=[O:4])[CH3:2] → BN=[C:1]1C(=[CH2:2])O[CH2:3][O:4]1 (rearrangement): broken C2–H5; formed C1–O4, C3–H5; barrier 318 kJ/mol

* * *

CNC1=C[CH:1](C)[CH:2]=C1 → CNC1=C[CH2:2][C:1](C)=C1 ([1,5] hydrogen shift): broken C1–H3; formed C2–H3; barrier 125 kJ/mol

CNC1=[CH:1][CH:2](C)C=C1 → CNC1=CC=[C:2](C)[CH2:1]1 ([1,5] hydrogen shift): broken C2–H3; formed C1–H3; barrier 138 kJ/mol

CNC1=[CH:1][CH:2]([CH3:3])C=C1 → CNC1=CC=[CH:2][CH:1]1[CH3:3] ([1,5] shift of a group): broken C2–C3; formed C1–C3; barrier 221 kJ/mol

CC1C=CC([NH:1]C)=[CH:2]1 → CC1C=C/C(=[N:1]\C)[CH2:2]1 ([1,3] hydrogen shift): broken N1–H3; formed C2–H3; barrier 289 kJ/mol

* * *

C[C@@H]1[C@]2(N)[C@@]1(F)[PH:1][C@@H:2]2[OH:3] → C[C@@H]1[C@]2(N)[C@@]1(F)[P:1]=[CH:2]2.[OH2:3] (loss of water): broken P1–H4, C2–O3; formed O3–H4; barrier 244 kJ/mol

C[C@H]1[C@]2(F)P[C@H:1](O)[C@:2]12[NH2:3] → C[C@H]1[C@](F)(P[CH2:1]O)[C:2]1=[NH:3] (rearrangement): broken C1–C2, N3–H4; formed C1–H4; barrier 422 kJ/mol

* * *

C=C1C=C([NH2:1])[NH:2]C1 → C=C1C=C([NH-:1])[NH2+:2]C1 ([1,3] hydrogen shift): broken N1–H3; formed N2–H3; barrier 238 kJ/mol

NC1=CC(=[CH2:1])[CH2:3][NH:2]1 → NC(C=C1[CH2:1][CH2:3]1)=[NH:2] ([1,5] shift of a group): broken N2–C3; formed C1–C3; barrier 256 kJ/mol

C=C1C=C([NH2:1])[NH:2]C1 → C=C1C=C([NH3+:1])[N-:2]C1 ([1,3] hydrogen shift): broken N2–H3; formed N1–H3; barrier 268 kJ/mol

C=C1[CH:1]=C(N)N[CH2:2]1 → C=C1[CH2:1]C(N)=[NH+][CH-:2]1 (hydrogen shift): broken C2–H3; formed C1–H3; barrier 295 kJ/mol

NC1=CC(=[CH2:1])C[NH:2]1 → NC1=[N:2]CC([CH3:1])=C1 ([1,5] hydrogen shift): broken N2–H3; formed C1–H3; barrier 324 kJ/mol

C=[C:1]1C=C(N)[NH:2][CH2:3]1 → C=[C:1]=C/C(N)=[N:2]\[CH3:3] (rearrangement): broken C1–C3, N2–H4; formed C3–H4; barrier 448 kJ/mol

* * *

CC1=CC[BH:1][CH:2]([CH2:3][PH2:4])C1 → C/C(=C/C[BH:1][PH2:4])C[CH:2]=[CH2:3] (rearrangement): broken B1–C2, C3–P4; formed B1–P4; barrier 120 kJ/mol